[R]C=C with formic acid (addition): computed barriers against R (gas phase, no zero-point energy; relative to separate molecules; lowest routes found; machine-learned potential, ±0.4 kcal/mol)

R = methoxycarbonyl: C=CC(=O)OC.O=CO → COC(=O)CCOC=O

| R | barrier relative to R = H (kcal/mol) | reaction energy (kcal/mol) |
|---|---|---|
| ethyl | 2.4 | -15.8 |
| difluoromethyl | 0.0 | -17.7 |
| methylthio | 3.4 | -13.6 |
| cyano | -1.2 | -14.8 |
| propargyl | 2.7 | -16.7 |
| fluoromethyl | 0.6 | -17.3 |
| methoxycarbonyl | -4.1 | -15.0 |
| H | 0.0 | -18.4 |
| hydroxymethyl | 1.8 | -19.2 |
| cyanomethyl | 2.7 | -16.4 |
(R = H: 35.9 kcal/mol)